Computed reactant, transition state and product (electronic energies, gas phase; ±0.7 kcal/mol)

C[C@@H]1N(C)C[SiH2][C@H]2OCN21 → C=O.CC1N=C[SiH2]CN1C (retro-[2+2] cycloaddition)

Reactant (Å):
C 1.33 1.36 -1.07
C 0.40 0.55 -0.20
N 0.80 -0.85 -0.03
C 2.25 -1.04 -0.02
C 0.23 -1.41 1.20
Si -1.61 -1.58 0.90
C -2.04 -0.11 -0.20
O -2.49 1.08 0.51
C -1.66 1.83 -0.39
N -0.93 0.63 -0.84
H 0.89 2.34 -1.23
H 2.31 1.50 -0.61
H 1.44 0.88 -2.04
H 0.36 1.02 0.81
H 2.74 -0.49 0.80
H 2.69 -0.74 -0.96
H 2.45 -2.10 0.12
H 0.47 -0.79 2.08
H 0.66 -2.39 1.37
H -1.88 -2.84 0.17
H -2.43 -1.54 2.13
H -2.78 -0.36 -0.97
H -1.05 2.58 0.13
H -2.24 2.28 -1.19

Transition state (Å), 30.8 kcal/mol above it:
C 1.30 1.20 -1.24
C 0.45 0.54 -0.17
N 0.80 -0.85 0.05
C 2.24 -1.07 0.11
C 0.14 -1.39 1.25
Si -1.58 -1.76 0.64
C -1.91 -0.16 -0.28
O -2.29 1.56 0.96
C -1.66 1.96 -0.18
N -0.95 0.69 -0.59
H 0.88 2.18 -1.48
H 2.32 1.36 -0.91
H 1.30 0.59 -2.15
H 0.54 1.12 0.77
H 2.72 -0.49 0.91
H 2.71 -0.82 -0.84
H 2.41 -2.13 0.30
H 0.16 -0.69 2.10
H 0.66 -2.30 1.56
H -1.57 -2.92 -0.28
H -2.63 -1.92 1.65
H -2.89 0.11 -0.65
H -0.92 2.77 -0.07
H -2.32 2.21 -1.03

Product (Å), at -5.8 kcal/mol:
C 1.27 1.00 -1.33
C 0.48 0.35 -0.21
N 0.90 -1.04 0.00
C 2.34 -1.15 0.18
C 0.20 -1.64 1.15
Si -1.49 -2.00 0.46
C -1.81 -0.36 -0.40
O -2.56 2.94 1.29
C -2.07 3.03 0.19
N -0.93 0.56 -0.54
H 0.82 1.97 -1.55
H 2.31 1.16 -1.07
H 1.22 0.38 -2.23
H 0.64 0.93 0.72
H 2.71 -0.51 1.00
H 2.87 -0.88 -0.73
H 2.59 -2.18 0.41
H 0.19 -0.98 2.03
H 0.72 -2.56 1.43
H -1.47 -3.14 -0.47
H -2.54 -2.21 1.48
H -2.82 -0.06 -0.70
H -1.04 3.37 0.04
H -2.64 2.80 -0.72

Changing bonds at start, saddle and product (Å; atoms numbered as listed): C7-O8 1.46, 2.15, 3.78; C9-N10 1.47, 1.51, 2.83


CCP(#[N+][S-])C(C)(F)N=O → CC/P=N\SO/N=C(/C)F ([3,3] sigmatropic shift)

Reactant (Å):
C -0.83 -1.41 1.67
C -1.18 -0.75 0.35
P -0.67 1.02 0.25
N -1.62 1.73 -0.96
S -3.16 1.46 -1.14
C 0.94 0.96 -0.71
C 1.98 0.09 -0.03
F 1.40 2.23 -0.83
N 0.65 0.35 -2.04
O 0.83 1.10 -2.96
H -1.21 -2.43 1.70
H 0.25 -1.45 1.84
H -1.27 -0.86 2.51
H -0.77 -1.29 -0.51
H -2.27 -0.71 0.21
H 2.13 0.42 0.99
H 1.67 -0.95 -0.04
H 2.91 0.18 -0.58

Transition state (Å), 12.5 kcal/mol above it:
C -0.92 -1.49 1.74
C -1.24 -0.78 0.42
P -0.61 0.96 0.48
N -1.47 1.94 -0.54
S -2.20 1.34 -1.82
C 1.05 0.95 -0.85
C 2.16 0.19 -0.19
F 1.35 2.24 -1.04
N 0.36 0.28 -1.82
O -0.26 1.04 -2.64
H -1.36 -2.49 1.75
H 0.15 -1.59 1.88
H -1.32 -0.94 2.59
H -0.86 -1.32 -0.44
H -2.32 -0.68 0.28
H 2.42 0.66 0.76
H 1.85 -0.84 -0.02
H 3.03 0.20 -0.84

Product (Å), at -23.6 kcal/mol:
C -3.39 -1.29 2.67
C -2.58 -0.84 1.47
P -1.23 0.33 1.95
N -0.47 0.68 0.60
S -0.72 0.19 -0.91
C 2.62 1.06 -2.11
C 4.03 0.62 -2.14
F 2.39 2.26 -2.66
N 1.69 0.35 -1.62
O 0.44 1.01 -1.74
H -4.16 -2.00 2.37
H -2.76 -1.78 3.41
H -3.88 -0.45 3.16
H -2.10 -1.68 0.96
H -3.21 -0.33 0.73
H 4.65 1.35 -1.62
H 4.11 -0.34 -1.65
H 4.38 0.55 -3.17

Bond lengths, start to saddle to product (Å; atoms in order): P3-C6 1.87, 2.13, 5.65; S5-O10 4.41, 2.13, 1.64


CC(C)(CO)C(=O)Cl → CC1(C)COC1=O.Cl (loss of hydrogen chloride)

Reactant (Å):
C 1.20 0.66 0.98
C 0.03 0.06 0.18
C -0.76 -0.93 1.03
C 0.58 -0.64 -1.07
O -0.44 -1.05 -1.96
C -0.90 1.19 -0.22
O -1.97 1.44 0.22
Cl -0.21 2.26 -1.51
H 1.89 -0.14 1.24
H 1.73 1.41 0.40
H 0.83 1.11 1.90
H -1.55 -1.39 0.45
H -0.08 -1.70 1.40
H -1.21 -0.43 1.89
H 1.31 -0.00 -1.57
H 1.09 -1.55 -0.74
H -0.64 -0.30 -2.53

Transition state (Å), 33.0 kcal/mol above it:
C 1.08 0.84 0.93
C 0.07 -0.09 0.28
C -0.51 -1.09 1.28
C 0.47 -0.74 -1.05
O -0.72 -0.37 -1.81
C -1.11 0.61 -0.35
O -2.13 1.11 -0.21
Cl 0.22 2.20 -2.05
H 1.91 0.24 1.30
H 1.44 1.57 0.22
H 0.63 1.35 1.78
H -1.25 -1.74 0.80
H 0.30 -1.71 1.65
H -0.98 -0.58 2.11
H 1.35 -0.29 -1.50
H 0.54 -1.82 -1.01
H -0.43 0.50 -2.29

Product (Å), at 6.1 kcal/mol:
C 0.91 0.80 1.01
C -0.01 -0.24 0.40
C -0.43 -1.31 1.40
C 0.39 -0.74 -0.99
O -0.78 -0.08 -1.59
C -1.19 0.37 -0.35
O -2.15 1.02 -0.10
Cl 0.76 2.38 -2.93
H 1.81 0.32 1.39
H 1.20 1.55 0.27
H 0.41 1.31 1.83
H -1.09 -2.05 0.94
H 0.45 -1.82 1.79
H -0.96 -0.85 2.23
H 1.31 -0.32 -1.40
H 0.34 -1.82 -1.15
H -0.09 1.46 -2.65

Changing bonds at start, saddle and product (Å; atoms numbered as listed): O5-H17 0.96, 1.03, 2.00; C6-Cl8 1.82, 2.68, 3.81; O5-C6 2.87, 1.80, 1.38; Cl8-H17 2.80, 1.83, 1.29